Calculated barriers (gas phase, no zero-point energy; relative to separate molecules; closed-shell steps only)

C=CN=C=CC.O=C(Br)CCl
  C=C/N=C(/CC)O/C(Br)=C\Cl   Ea = 110 ± 3 kJ/mol  (addition)
  C=C/N=C(\C(=O)CCl)C(C)Br   Ea = 152 ± 3 kJ/mol

---

C#CC1CC=CC2(CC2)S1
  C=CC1C=C=CSC12CC2   Ea = 225 ± 3 kJ/mol  ([3,3] sigmatropic shift)
  C#CC1C=CC=C(CC)S1   Ea = 258 ± 3 kJ/mol
  C#C/C=C/C=C\C1(S)CC1   Ea = 268 ± 9 kJ/mol

---

C=C(NN)C(N)CC
  CCC(N)/C(C)=N\N   Ea = 249 ± 2 kJ/mol  ([1,3] hydrogen shift)
  C=CNN.CCC=N   Ea = 430 ± 2 kJ/mol
  C=C(C=N)NN.CC   Ea = 452 ± 2 kJ/mol  (loss of ethane)

---

CCC1SCP(N)CN1C
  CCC(SC)N(C)CP=N   Ea = 371 ± 3 kJ/mol
  CCC(SCP=N)N(C)C   Ea = 395 ± 3 kJ/mol

---

CC(C=O)C([SiH3])=C=O
  CC1=C([SiH3])C(=O)OC1   Ea = 125 ± 2 kJ/mol
  CC1CO[SiH2]C1=C=O   Ea = 212 ± 2 kJ/mol
  CC(C#CO[SiH3])C=O   Ea = 217 ± 2 kJ/mol  ([1,3] shift of a group)
  CC1COC(=O)C1=[SiH2]   Ea = 245 ± 3 kJ/mol
  C=CC=O.OC#C[SiH3]   Ea = 282 ± 2 kJ/mol
  C/C(=C\O)C([SiH3])=C=O   Ea = 300 ± 2 kJ/mol  ([1,3] hydrogen shift)

---

CC1=CC(N)CN=C1
  C=N/C=C(C)\C=C\N   Ea = 169 ± 2 kJ/mol  (ring opening)
  CC1=CN=CC(N)C1   Ea = 181 ± 2 kJ/mol  ([1,5] hydrogen shift)
  CC1=CNCC(N)=C1   Ea = 194 ± 2 kJ/mol  ([1,5] hydrogen shift)
  C=N/C=C(C)\C=C/N   Ea = 202 ± 2 kJ/mol  (ring opening)
  Cc1cccnc1.N   Ea = 227 ± 2 kJ/mol  (loss of ammonia)
  CC1=CN2CC2(N)C1   Ea = 246 ± 2 kJ/mol
  CC1=CC(N)C=[NH+][CH-]1   Ea = 261 ± 2 kJ/mol  ([1,2] hydrogen shift)
  CC1=CN(N)CC=C1   Ea = 280 ± 9 kJ/mol  ([1,5] shift of a group)
  C[C@@H]1[C@H]2N=C[C@H](N)[C@@H]12   Ea = 300 ± 2 kJ/mol
  C[C@@H]1C=NC[C@H]2N[C@@H]12   Ea = 314 ± 2 kJ/mol